Addition, calculated (electronic energies, gas phase; relative to separate molecules; ±0.8 kcal/mol)

(barrier, reaction energy; kcal/mol)
C1=CNNCN1.N=C=C(Cl)CO | N#C[C@@](Cl)(CO)[C@@H]1CNCNN1 | 20.2 | -43.1
C=CC(=C)NO.S=C1NCCS1 | C=CC(CSC1=NCCS1)NO | 32.1 | -8.3
C=C1C=CC1=O.CPC(O)(F)Cl | C=C1C(=O)C[C@@H]1O[C@](F)(Cl)PC | 46.6 | -16.6
O=C(F)N1OO1.OCONCF | OCON(CF)C(O)(F)N1OO1 | 30.9 | -12.4
N#CC/C=N/O.Nc1ncoc1N | N=C(C/C=N/O)C1(N)N=COC1=N | 34.5 | -3.5
CC1CSC1=N.COC=C=O | COCC(=O)NC1=C(C)CS1 | 39.4 | -40.8
CC1CSC1=N.COC=C=O | CO/C=C(\O)NC1=C(C)CS1 | 25.4 | -15.6